O=[N+]([O-])CBr with 6 partners: lowest computed barriers found (gas phase, electronic energies; relative to separate molecules; products in contact)

- trimethylphosphine → CP1(C)(C)ON(CBr)O1 (barrier 14.4 ± 0.6 kcal/mol, reaction energy -21.8 ± 0.6 kcal/mol)
- ozone → O=[O+]O.[O-][N+]([O-])=CBr (barrier 30.3 ± 2.1 kcal/mol, reaction energy +11.1 ± 2.1 kcal/mol)
- hydrogen cyanide → N=CO/[N+]([O-])=C/Br (barrier 39.8 ± 0.5 kcal/mol, reaction energy +7.9 ± 0.5 kcal/mol)
- methanol → CO[N+]([O-])(O)CBr (barrier 40.6 ± 0.5 kcal/mol, reaction energy +27.7 ± 0.5 kcal/mol)
- methanethiol → C[S-].O=[N+](O)CBr (barrier 43.5 ± 2.1 kcal/mol, reaction energy +39.0 ± 2.1 kcal/mol)
- water → [O-][N+](O)(O)CBr (barrier 49.5 ± 0.4 kcal/mol, reaction energy +34.1 ± 0.4 kcal/mol)